Calculated relative energies of isomers, kcal/mol (gas phase, electronic energies; best shapes found; machine-learned potential)

COC(C(C)=N)C(=S)CS  0.0
CO[C@H]1/C(=C\S)SN[C@@H]1C  1.5 ± 0.7
C=C(N)C(OC)C(=S)CS  5.2 ± 0.7
COC(C(C)=[NH2+])/C([S-])=C\S  14.4 ± 0.7

---

N=CC(=O)C(=N)CF  0.0
N/C(CF)=N/C=C=O  4.2 ± 0.6
NC1(CF)N=CC1=O  10.2 ± 0.6

---

O=CCC(O)C(F)(F)F  0.0
O/C=C\C(O)C(F)(F)F  7.0 ± 0.6
O/C=C/C(O)C(F)(F)F  9.3 ± 0.6
O[C@H]1C[C@H](C(F)(F)F)O1  12.1 ± 0.6

---

COCC1=C[C@H]2CC[C@@H]1C2  0.0
CCC1C=CC=C1COC  3.6 ± 0.4
C=C[C@@H]1CC=C[C@H]1COC  9.0 ± 0.4
COC[C@@H]1[C@@H]2CC[C@H]3[C@@H]2[C@H]31  22.3 ± 0.4

---

C=COC1(Cl)CC(=O)C(=O)N1  0.0
C=COC(Cl)(C=C=O)NC=O  25.4 ± 0.8
O=C1CC2(Cl)N=C1OCCO2  41.8 ± 0.8

---

C1CC23CN1N2SSN3  0.0
[S-]/N=C1\CC/[N+](=N/S)C1  18.9 ± 2.1
C1CN2CC1=NS[SH]=N2  25.2 ± 2.1
S=NC12CCN(C1)N2S  30.4 ± 2.1

---

C/C(O)=[NH+]\CC1CC1  0.0
C/C=C/C[NH2+]C(C)=O  2.6 ± 0.6
CC/C=C\[NH2+]C(C)=O  6.9 ± 0.6
CC(=O)[NH2+]CC1CC1  9.7 ± 0.6
C=C(O)[NH2+]CC1CC1  19.3 ± 0.6

---

OC[C@H](S)[C@@H]1N=CCNS1  0.0
S[C@H]1CON2CCNS[C@H]12  25.6 ± 0.7
N=CCN1OC[C@H](S)[C@H]1S  31.0 ± 0.7

---

C=C1CCC(C#N)C/C1=N\S  0.0
N#CC1CCC2=C(C1)N(S)C2  21.9 ± 0.8
C=C1N(S)CC12CCC=C=N2  71.9 ± 0.8

---

C=N/N=C/CN  0.0
NCC1CN=N1  9.3 ± 0.4
NCC1C=NN1  11.2 ± 0.4
C1NN2CC1N2  33.1 ± 0.4